Loss of hydrogen fluoride, calculated (electronic energies, gas phase; products apart; closed-shell steps only; machine-learned potential, ±3 kJ/mol)

barrier, reaction energy in kJ/mol
CN(CNN)C(F)C=N>>CN(CNN)C1C=N1.F  140  173
C[C@@]1(F)[C@H](F)C[C@@]1(F)S>>C[C@@]1(F)C=C[C@@]1(F)S.F  287  71
FC(CS)CCCl>>F.S/C=C/CCCl  262  58
CN(O)/C(=C\N)C(O)F>>CN(O)/C(C=O)=C\N.F  133  7
NN1SC(F)C/C1=N\C(=O)F>>F.Nn1scc/c1=N\C(=O)F  216  2